Calculated relative energies of isomers, eV (electronic energies, gas phase; best shapes found; ±0.03 eV)

CC1(C)CC=NN1 < CC1CC=NNC1 < CC1CC=NN1C < CC(C)CC=[N+]=[N-] < CC(C)/C=C\N=N
0.00, 0.11, 0.25, 0.78, 0.92

NC1(F)CC=CC1 < C/C=C\CC(=N)F < C=CCCC(=N)F
0.00, 0.49, 0.50

CC1(C)CC=NNC1 < CC(C)(C)CC=[N+]=[N-] < CC(C)(C)/C=C/N=N < CC(C)(C)/C=C\N=N
0.00, 0.68, 0.81, 0.97

CC(=C=O)C1=CP(O)C(C)N1 < CC1=C=CP(O)C(N)CC1=O < CC1=C=CP(O)C(C)(N)C1=O < CC(=C=O)C#CP(O)C(C)N < CC1=C([O-])[NH2+]C(C)P(O)C#C1 < CC(=C=C=P(O)=C(C)N)C=O
0.00, 0.88, 1.06, 1.29, 1.83, 2.12

CCC1CCN=C1NC < CCC1=C(NC)NCC1 < CCC1=C([N-]C)[NH2+]CC1 < C=[NH+][C-](NC)C(=C)CC
0.00, 0.65, 2.23, 2.52

C=N/C(CCOC)=N\P < C=N/C(=C\COC)NP ≈ C/N=C(/CCOC)N=P < COCCC1=NCN1P
0.00, 0.15, 0.15, 0.29